Computed reactions, easiest found (electronic energies, gas phase; relative to separate molecules; ±3 kJ/mol)

reaction, reaction energy, barrier (kJ/mol)
Br.NCc1ccc(N)cc1 >> NCC1=CC=C(N)CC1Br  +32  113
Br.NCc1ccc(N)cc1 >> NC[C@H]1C=CC(N)=C[C@@H]1Br  +43  114
Br.NCc1ccc(N)cc1 >> NCC1(Br)C=CC(N)=CC1  +41  144